Ring closure (ring of 4), calculated (electronic energies, gas phase; closed-shell steps only; machine-learned potential, ±2 kJ/mol)

(barrier, reaction energy; kJ/mol)
CC1SC(=C=S)C(=O)P1C | CC1SC2=C(OC2=S)P1C | 149 | 132
CC(/C=C/CBr)=C\S | CC1=C[C@@H](CBr)[C@@H]1S | 166 | 39
C=C(C#N)/C(C)=N/N | CC1=C(C#N)CN1N | 167 | 75
C#CB(NC)C(=C)C=N | C#CB(NC)C1=CNC1 | 187 | 65
C=C/C(=C(\C)O)C(C)O | C[C@@H](O)C1=CC[C@]1(C)O | 195 | 50
C=C(OC(C)C)C(=O)Br | CC(C)OC1=C(Br)OC1 | 281 | 161